Calculated relative energies of isomers, kcal/mol (gas phase, no zero-point energy; best shapes found; ±0.4 kcal/mol)

isomer,energy
C=C[C@@H]1C[C@H]1C(C)=O,0.0
C=C[C@@H]1C[C@H]1CC=O,10.7
C/C=C\C=C\C1CO1,20.7
C=C(/C=C\C)C1CO1,23.1
C=C[C@@H]1C[C@H]1[C@H]1CO1,31.3
C=CC1C/C1=C/CO,31.5
C/C=C/C/C=C1/CO1,31.9
C/C=C\C/C=C1/CO1,33.1

---

isomer,energy
BOC(C)(C)C=N,0.0
CC1(C)[OH+][BH2-]C1=N,27.1
[BH3-][N+]#CC(C)(C)O,27.3
CC(C)(O)[BH2-]C#[NH+],31.8

---

isomer,energy
[NH+]#S1=C([O-])CC1,0.0
CCC1=S=NO1,30.8
C1CC12ONS2,46.5

---

isomer,energy
C[C@@]12C=N[C@@H]1ONC2,0.0
CC1(/C=N/O)C=NC1,2.4
C=N/C=C(/C)CN=O,10.9
CC12CN=C[N+]1([O-])C2,17.1
CC1(CN=O)C=NC1,18.7